Loss of ketene, calculated reaction energy (electronic energies, gas phase; products apart; closed-shell steps only; from a machine-learned potential, ±2 kJ/mol)

(reaction energy; kJ/mol)
COC(=O)C(=O)C(=O)C(C)=O>>C=C=O.COC(=O)C(O)=C=O  133
NCC=C=O>>C=C=O.C=N  86
CC(=O)OC(=C=O)CCF>>C=C=O.O=C=C(O)CCF  152
C=CC(C)(Br)C(=C)O>>C/C=C(\C)Br.C=C=O  63
C=CC(N)(P)C(C)=O>>C/C=C(\N)P.C=C=O  93
CC(=O)C(=O)C(=O)C(C)(C)C>>C=C=O.CC(C)(C)C(O)=C=O  199